Calculated reactions, lowest barriers found (gas phase, electronic energies; reactants and products apart; closed-shell steps only; ±0.02 eV)

reaction, barrier, reaction energy (eV)
COC(=O)C(C)=N.Cl -> COC(=O)C(C)(N)Cl | 0.49 | -0.64
COC(=O)C(C)=N.Cl -> COC(O)(Cl)C(C)=N | 1.07 | 0.08
COC(=O)C(C)=N.Cl -> CC(=N)C(=O)Cl.CO | 1.34 | 0.63
COC(=O)C(C)=N.Cl -> CC=N.COC(=O)Cl | 3.17 | 0.43
COC(=O)C(C)=N.Cl -> C.COC(=O)C(=N)Cl | 3.23 | 0.32
CC#C[C@H](O)[C@@]1(C)CN1 -> CC#CC(O)/C(C)=N/C | 2.99 | -0.46
CC#C[C@H](O)[C@@]1(C)CN1 -> CC#CC(O)/C(C)=N\C | 3.05 | -0.24
N=CCC(F)(F)F.NN -> NNC(N)CC(F)(F)F | 1.88 | -0.84